Lowest calculated barriers found (gas phase, no zero-point energy; products apart; closed-shell steps only)

{"reactant": "C=C(C)C(=O)/C=C\\CO", "reactions_kcal_mol": [{"product": "C=C(C)/C(O)=C/C=C/O", "barrier": 34, "reaction_energy": 2, "error": 1, "type": "[1,5] hydrogen shift"}, {"product": "C[C@H]1C[C@H](/C=C/O)C1=O", "barrier": 61, "reaction_energy": 3, "error": 2}, {"product": "C#CC.O=C=CCCO", "barrier": 81, "reaction_energy": 43, "error": 1}, {"product": "C=CC(=O)C(=C)C.C=O", "barrier": 98, "reaction_energy": 21, "error": 1, "type": "loss of formaldehyde"}]}

* * *

{"reactant": "C=CCC(=O)/C=C/C(N)O", "reactions_kcal_mol": [{"product": "C=CCC(=O)/C=C/C=O.N", "barrier": 41, "reaction_energy": 9, "error": 1, "type": "loss of ammonia"}, {"product": "C=CCC(=O)/C=C/C=N.O", "barrier": 54, "reaction_energy": 10, "error": 1, "type": "loss of water"}]}

* * *

{"reactant": "NC(=O)C(O)/C=C\\C(=O)CO", "reactions_kcal_mol": [{"product": "NC(=O)/C(O)=C\\C=C(/O)CO", "barrier": 38, "reaction_energy": 6, "error": 1, "type": "[1,5] hydrogen shift"}, {"product": "N=C(O)C(O)/C=C\\C(=O)CO", "barrier": 54, "reaction_energy": 16, "error": 1, "type": "[1,3] hydrogen shift"}, {"product": "N=C=O.O=C(CO)C/C=C\\O", "barrier": 57, "reaction_energy": 17, "error": 1, "type": "loss of isocyanic acid"}, {"product": "NC(=O)C(O)/C=C\\C(O)=C/O", "barrier": 72, "reaction_energy": 15, "error": 1, "type": "[1,3] hydrogen shift"}]}

* * *

{"reactant": "CC(=O)NC(=O)/C=C/CO", "reactions_kcal_mol": [{"product": "CC(=N)O.O=C=C=CCO", "barrier": 60, "reaction_energy": 57, "error": 1}, {"product": "C=CCO.CC(=O)N=C=O", "barrier": 80, "reaction_energy": 21, "error": 1}, {"product": "C.O=C=NC(=O)/C=C/CO", "barrier": 88, "reaction_energy": 17, "error": 1, "type": "loss of methane"}, {"product": "C=CC(=O)NC(C)=O.C=O", "barrier": 99, "reaction_energy": 20, "error": 1, "type": "loss of formaldehyde"}]}